Isomers, calculated energies in kcal/mol (gas phase, electronic energies; best shapes found; machine-learned potential, ±0.6 kcal/mol)

isomer,energy
CCC1(C)[BH-]2C[NH+]21,0.0
BCCC(C)N=C,5.9
BC(C)(CC)N=C,10.0
[BH3-]C(C)C(C)=[N+]=C,20.8
[BH3-]CC(CC)=[N+]=C,23.3

isomer,energy
CN/C=C(/NC)C(=O)CO,0.0
C/N=C/C(NC)=C(\O)CO,7.3
C/N=C/[C@@H](NC)[C@]1(O)CO1,24.8

isomer,energy
CSC(S)(NN)C(C)=O,0.0
CS[C@@]1(NN)S[C@]1(C)O,2.3
CSC([S-])([NH2+]N)C(C)=O,5.2
C=C(O)C(S)(NN)SC,14.4

isomer,energy
N=C1CCCC1Br,0.0
NC1(Br)C=CCC1,0.4
NC1CCC=C1Br,7.0
C=CCCC(=N)Br,14.9
Br[C@@]12CCC[C@@H]1N2,16.5

isomer,energy
C/C(N)=C(/C#CP)C1=NC1,0.0
C=C(N)C(=C=CP)C1=NC1,12.7
C=C(N)/C(C#CP)=C1/CN1,12.9
C=C(N)/C(C1=[PH]=C1)=C1/CN1,16.8
C=C(N)C1=C(C#[PH2])CC1=N,29.5

isomer,energy
Cc1nc(CO)cn1C,0.0
Cn1[c-][n+](C)cc1CO,34.7
CN1[C]N(C)C2(CO2)C1,61.0
CN1[C][N+](C)=C(C[O-])C1,93.3
CN1[C][NH+](C)[C-]=C1CO,106.0